Computed activation energies (gas phase, electronic energies)

C(=C1/CCCC1=[S:2])/[CH3:1]>>C(C1=C([SH:2])CCC1)=[CH2:1]
broken C1-H3; formed S2-H3
barrier 52 ± 1 kcal/mol

C/C=C1\C[CH2:1][CH2:2][C:3]1=S>>C/C=C(\C[CH:1]=[CH2:2])[CH:3]=S
broken C1-H4, C2-C3; formed C3-H4
barrier 76 ± 1 kcal/mol

C/[CH:1]=C1\C[CH2:2][CH2:3][C:4]1=S>>C[CH2:1]C(C[CH:2]=[CH2:3])=[C:4]=S
broken C2-H5, C3-C4; formed C1-H5
barrier 93 ± 2 kcal/mol


CC(/N=N\C(O)=[O:2])=[CH2:1]>>CC1=NN=C(O)[O:2][CH2:1]1
formed C1-O2
barrier 30 ± 1 kcal/mol


CC/C([O:3][CH2:2][CH3:1])=[CH:4]/NC=O>>CCC(=[O:3])[CH2:4]NC=O.[CH2:1]=[CH2:2]
broken C1-H5, C2-O3; formed C4-H5
barrier 46 ± 1 kcal/mol


C[C@@:1]12[C:2](=O)[N:3]1[C@@H:4]2Br>>C/[C:1]([N:3]=[C:2]=O)=[CH:4]\Br
broken C1-C2, N3-C4
barrier 23 ± 1 kcal/mol

C[C@@:1]12[C:2](=O)[N:3]1[C@@H:4]2Br>>C[C:1](=[C:2]=O)/[N:3]=[CH:4]/Br
broken C1-C4, C2-N3
barrier 31 ± 1 kcal/mol

Br[C@@H]1[C@:2]2([CH3:1])C(=[O:3])[N:4]12>>BrC1[C:2](=[CH2:1])C([OH:3])=[N:4]1
broken C1-H5, C2-N4; formed O3-H5
barrier 59 ± 1 kcal/mol

O=C1[C@@:2]2([CH3:1])[C@@H](Br)[N:3]12>>O=C1[C:2](=[CH2:1])C(Br)[NH:3]1
broken C1-H4, C2-N3; formed N3-H4
barrier 63 ± 1 kcal/mol


CPC=[C:1]=CN(C)[SH:2]>>CP/C=[CH:1]\C=[N+](\C)[S-:2]
broken S2-H3; formed C1-H3
barrier 18 ± 1 kcal/mol

CPC=[C:1]=CN(C)[SH:2]>>CP/C=[CH:1]/C=[N+](/C)[S-:2]
broken S2-H3; formed C1-H3
barrier 20 ± 1 kcal/mol

CPC=[C:1]=C[N:2](C)[SH:3]>>CP/C=[C:1](/C=[N:2]/C)[SH:3]
broken N2-S3; formed C1-S3
barrier 42 ± 1 kcal/mol

CN(S)[CH:4]=C=[CH:3][PH:2][CH3:1]>>CN(S)[CH2:4]C#[CH:3].[CH2:1]=[PH:2]
broken C1-H5, P2-C3; formed C4-H5
barrier 49 ± 1 kcal/mol


CC[C@H:1]1[O:2]N[C@@H:3](NC)[O:4]1>>C/[NH+]=[CH:3]/N[O-:2].CC[CH:1]=[O:4]
broken C1-O2, C3-O4
barrier 24 ± 1 kcal/mol

CC[C@H]1ON[C@@H:1]([NH:2]C)[O:3]1>>CCC(ON/[CH:1]=[N:2]\C)[OH:3]
broken C1-O3, N2-H4; formed O3-H4
barrier 64 ± 1 kcal/mol

CN[C@@H]1NO[C@H:2]([CH2:1]C)[O:3]1>>CNC(NO/[CH:2]=[CH:1]/C)[OH:3]
broken C1-H4, C2-O3; formed O3-H4
barrier 69 ± 1 kcal/mol